Easiest reactions found, calculated (gas phase, no zero-point energy; products apart; from a machine-learned potential, ±0.03 eV)

reaction, reaction energy, barrier (eV)
CN(C)C1C=CCOC1>>C1=CCOCC1.C=NC  0.60  2.31
CN(C)C1C=CCOC1>>C[NH+](C)C1[C-]=CCOC1  2.78  2.89
CN(C)C1C=CCOC1>>C=CCC(C=O)N(C)C  0.04  2.94
CN(C)C1C=CCOC1>>C[NH+](C)C1C=CCO[CH-]1  2.98  3.00
COC(=O)CNC(C)=O>>COC(=O)C/N=C(\C)O  0.62  2.11
COC(=O)CNC(C)=O>>COC1=CNC(C)(O)O1  1.72  2.31
COC(=O)CNC(C)=O>>COC(=O)C/N=C(/C)O  0.58  2.33
COC(=O)CNC(C)=O>>C=C1NCC(O)(OC)O1  1.52  2.79
COC(=O)CNC(C)=O>>C=C(O)NCC(=O)OC  1.13  3.03
COC(=O)CNC(C)=O>>CO/C(O)=C\NC(C)=O  1.26  3.19
COC(=O)CNC(C)=O>>C=NC(C)=O.CO[C]O  3.55  3.37
COC(=O)CNC(C)=O>>CC(=O)NC=C=O.CO  2.03  3.41
COC(=O)CNC(C)=O>>C=O.CC(=O)NCC=O  1.53  3.47
COC(=O)CNC(C)=O>>C.COC(=O)CN=C=O  0.75  3.82
COC(=O)CNC(C)=O>>C=O.CC(=O)NC[C]O  3.78  4.70